Easiest reactions found, calculated (electronic energies, gas phase; reactants and products apart; machine-learned potential)

reaction, barrier, reaction energy (kcal/mol)
C=COCCl.OOC12C=C1C2>>C[C@@H](OCCl)[C@H]1C2=C[C@]21OO,29.5 ± 0.8,-21.7 ± 0.8
C/C=C\N(O)C(=S)SC>>C=C/C=N/C(=S)SC.O,51.5 ± 2.1,-17.7 ± 0.6
C/C=C\N(O)C(=S)SC>>CC1CSC(=S)N(O)C1,97.7 ± 0.7,-19.7 ± 0.6